Computed reactions and their energies (gas phase, no zero-point energy; products apart; closed-shell steps only; ±0.6 kcal/mol)

reaction, reaction energy (kcal/mol)
C=C=C(C#N)CBr >> C=C(Br)C(=C)C#N  -15
C=C=C(C#N)CBr >> Br.C#CC(=C)C#N  20
C=C=C(C#N)CBr >> C#CC(=C=N)CBr  24
CNC1(C)SC(C)(C)S1 >> CC(C)=S.CNC(C)=S  8
CNC1(C)SC(C)(C)S1 >> C=C(NC)SC(C)(C)S  9
CCC(C)(N)/C(O)=C\S >> C/C(N)=C(/O)C=S.CC  3
CCC(C)(N)/C(O)=C\S >> CC[C@](C)(N)[C@H](O)C=S  2
CCC(C)(N)/C(O)=C\S >> C/C=C(C)/C(O)=C\S.N  17
O=C(F)C(=S)C(=O)CO >> F.O=C1COC(=O)C1=S  1
O=C(F)C(=S)C(=O)CO >> O=C/C(O)=C(\S)C(=O)F  -10
O=C(F)C(=S)C(=O)CO >> O=C(CO)C1(F)SC1=O  14
O=C(F)C(=S)C(=O)CO >> O=C1COC(O)(F)C1=S  -2
O=C(F)C(=S)C(=O)CO >> O=C(F)C1(S)OCC1=O  9
O=C(F)C(=S)C(=O)CO >> O=C1COS/C1=C(/O)F  6
O=C(F)C(=S)C(=O)CO >> O=C(F)C(=S)/C(O)=C\O  -7
COCP(C)N=C(O)O >> COCP(C)NC(=O)O  -15
COCP(C)N=C(O)O >> CCP(N=C(O)O)OC  -20
COCP(C)N=C(O)O >> C=PCOC.N=C(O)O  39
O=C(CO)C(O)OC(F)(F)F >> O=CC(=O)CO.OC(F)(F)F  12
O=C(CO)C(O)OC(F)(F)F >> O/C=C(/O)C(O)OC(F)(F)F  11
O=C(CO)C(O)OC(F)(F)F >> OC/C(O)=C(/O)OC(F)(F)F  13